Calculated reactions, lowest barriers found (gas phase, electronic energies; products apart; machine-learned potential, ±2 kJ/mol)

C#C[C@@H](O)[C@](C)(O)Cl

| product | barrier (kJ/mol) | reaction energy (kJ/mol) | kind |
|---|---|---|---|
| C#CC(O)C(C)=O.Cl | 140 | 42 | loss of hydrogen chloride |
| C=C=CO.CC(=O)Cl | 186 | 39 |  |
| C#C/C(O)=C(\C)O.Cl | 189 | 55 | loss of hydrogen chloride |
| C#CC(=O)C(C)O.Cl | 234 | 44 | loss of hydrogen chloride |
| C=C(O)Cl.C=C=CO | 289 | 125 |  |
| CC(O)(Cl)C=C=CO | 310 | 0 | [1,3] shift of a group |